Calculated reaction path (gas phase, no zero-point energy; machine-learned potential, ±0.5 kcal/mol)

C=[O+]C.O=C(O)CCC(=O)O → C=O.COC(=[OH+])CCC(=O)O (substitution at carbon)

22
reactant, positions in Å
C -1.503 -0.203 1.668
C -2.026 -0.768 0.381
O -1.426 -0.781 -0.675
O -3.249 -1.269 0.518
C -0.117 0.383 1.505
C 0.412 0.940 2.799
O -0.161 0.924 3.852
O 1.639 1.472 2.624
H -2.211 0.544 2.025
H -1.514 -0.993 2.417
H -3.532 -1.617 -0.337
H -0.114 1.187 0.768
H 0.589 -0.372 1.155
H 1.925 1.809 3.484
C 2.613 0.375 -3.178
O 1.586 -0.258 -3.438
C 0.509 -0.431 -2.413
H 3.346 0.457 -3.972
H 2.760 0.824 -2.197
H -0.369 0.013 -2.859
H 0.404 -1.501 -2.304
H 0.819 0.062 -1.500

22
transition state, 14 kcal/mol above the reactant
C -1.365 -0.206 1.466
C -1.971 -0.784 0.231
O -1.494 -0.866 -0.903
O -3.177 -1.252 0.456
C 0.018 0.389 1.315
C 0.500 0.932 2.640
O -0.124 0.888 3.663
O 1.722 1.470 2.517
H -2.069 0.537 1.844
H -1.369 -0.996 2.219
H -3.539 -1.622 -0.363
H 0.030 1.215 0.603
H 0.746 -0.353 0.984
H 1.983 1.801 3.387
C 2.562 0.412 -2.977
O 1.554 -0.225 -3.220
C 0.070 -0.487 -1.938
H 3.334 0.514 -3.742
H 2.721 0.890 -2.004
H -0.568 0.005 -2.647
H 0.239 -1.543 -2.028
H 0.577 0.080 -1.180

22
product, -10 kcal/mol relative to the reactant
C -0.502 -0.529 0.961
C -1.323 -0.411 -0.264
O -1.354 -1.202 -1.253
O -2.143 0.582 -0.307
C 0.294 0.755 1.223
C 0.750 0.788 2.663
O 0.324 0.067 3.517
O 1.656 1.752 2.845
H -1.205 -0.663 1.787
H 0.140 -1.402 0.914
H -2.635 0.611 -1.143
H -0.338 1.631 1.079
H 1.139 0.851 0.547
H 1.868 1.786 3.787
C 1.201 1.540 -2.545
O 0.561 0.699 -1.952
C -0.409 -2.302 -1.428
H 1.643 1.347 -3.528
H 1.362 2.535 -2.110
H -0.786 -2.817 -2.300
H -0.432 -2.935 -0.549
H 0.568 -1.881 -1.627

Changing bonds at start, saddle and product (Å; atoms numbered as listed): O16–C17 1.50, 1.98, 3.20; O3–C17 2.62, 1.91, 1.46


NC(=S)OC(Cl)=C=O → [O-]C1=C(Cl)OC(=S)[NH2+]1 (ring closure (ring of 5))

10
reactant, positions in Å
N 0.764 -1.264 0.045
C -0.502 -1.135 0.459
S -1.463 -2.332 1.003
O -1.013 0.148 0.404
C -0.163 1.179 0.096
Cl 0.805 1.880 1.334
C -0.232 1.767 -1.087
O -0.276 2.275 -2.129
H 1.301 -0.485 -0.293
H 1.166 -2.182 0.076

10
transition state, 12 kcal/mol above the reactant
N 0.319 -0.832 -0.574
C -0.428 -1.026 0.645
S -1.046 -2.424 1.161
O -0.546 0.141 1.253
C -0.076 1.232 0.498
Cl -0.349 2.745 1.211
C 0.419 1.033 -0.733
O 0.898 1.445 -1.739
H 1.284 -1.127 -0.464
H -0.091 -1.336 -1.352

10
product, +12 kcal/mol relative to the reactant
N 0.288 -0.757 -0.579
C -0.425 -1.012 0.677
S -0.855 -2.469 1.211
O -0.630 0.150 1.249
C -0.114 1.230 0.491
Cl -0.367 2.759 1.157
C 0.489 0.911 -0.676
O 1.054 1.344 -1.649
H 1.194 -1.219 -0.592
H -0.246 -1.084 -1.381

Changing bonds at start, saddle and product (Å; atoms numbered as listed): N1–C7 3.38, 1.87, 1.68


CS/C=C/CO → C=CC(O)SC ([1,3] shift of a group)

14
reactant, positions in Å
C 0.151 0.450 0.101
C 0.831 -0.464 -0.593
C 1.257 -1.765 -0.004
O 0.762 -2.810 -0.833
S -0.218 2.046 -0.512
C -1.773 2.335 0.352
H -0.152 0.257 1.125
H 1.108 -0.280 -1.624
H 2.350 -1.811 0.043
H 0.869 -1.853 1.015
H 1.181 -3.629 -0.567
H -2.541 1.647 0.012
H -1.633 2.237 1.427
H -2.076 3.354 0.127

14
transition state, 62 kcal/mol above the reactant
C 0.414 0.354 0.065
C 1.576 -0.251 -0.399
C 1.867 -1.490 0.112
O -0.319 -1.788 -0.356
S -0.264 1.729 -0.681
C -1.815 1.828 0.225
H -0.030 0.022 0.990
H 2.037 0.094 -1.314
H 2.605 -2.123 -0.362
H 1.468 -1.810 1.058
H -1.047 -2.424 -0.443
H -2.377 0.910 0.070
H -1.631 1.989 1.283
H -2.368 2.672 -0.180

14
product, 0 kcal/mol relative to the reactant
C 0.053 -0.426 -0.156
C 1.470 -0.720 -0.525
C 2.418 -0.979 0.370
O -0.771 -1.330 -0.867
S -0.287 1.315 -0.547
C -1.847 1.511 0.337
H -0.090 -0.543 0.921
H 1.685 -0.715 -1.586
H 3.435 -1.180 0.067
H 2.200 -0.998 1.430
H -1.655 -0.964 -0.920
H -2.648 0.914 -0.093
H -1.724 1.267 1.390
H -2.121 2.559 0.248

Bond lengths, start to saddle to product (Å; atoms in order): C3–O4 1.42, 2.26, 3.44; C1–O4 3.45, 2.30, 1.41